[1,3] hydrogen shift, calculated barrier (gas phase, electronic energies; closed-shell steps only; machine-learned potential)

(barrier; kcal/mol)
[BH3-]C(C#[O+])CC(=O)O | BC(C=O)CC(=O)O | 9.3 ± 0.6
CC1CC(O)=C=N1 | CC1CC(=O)C=N1 | 11.2 ± 2.1
NC(=O)CC1CO1 | N=C(O)CC1CO1 | 47.2 ± 0.5
CS(=O)(=O)CC(N)=O | CS(=O)(=O)CC(=N)O | 48.2 ± 0.6
COC(=O)c1cc(C(N)=O)no1 | COC(=O)c1cc(C(=N)O)no1 | 52.2 ± 0.8
NC(=C=O)OCC=S | NC(=C=O)O/C=C/S | 58.0 ± 0.6
[C-]#[N+]NC(=C)C | [C-]#[N+]N=C(C)C | 58.6 ± 0.4
NC(=O)CCCl | N/C(O)=C\CCl | 61.2 ± 0.4
NC(=O)Cc1ccccc1 | N/C(O)=C\c1ccccc1 | 63.4 ± 0.7
CS(=O)(=O)c1cc(CF)on1 | C=S(=O)(O)c1cc(CF)on1 | 64.5 ± 0.8
NC(=O)Cc1ccc(N)cc1 | N/C(O)=C\c1ccc(N)cc1 | 64.6 ± 0.8
NC(=O)COCCl | N/C(O)=C\OCCl | 65.5 ± 0.5
COC(C)C/C(C)=C/N | CO[C@@H](C)C[C@@H](C)C=N | 68.9 ± 0.6
CC/N=C/C(S)C(C)=O | C=C(O)C(S)/C=N/CC | 69.9 ± 0.6
N#CCc1cc(C=O)on1 | N#C/C=C1\C=C(C=O)ON1 | 73.4 ± 0.7